Loss of formaldehyde, calculated (gas phase, no zero-point energy; products apart; closed-shell steps only; from a machine-learned potential)

(barrier, reaction energy; eV)
C=NC(CO)C1=CC1 | C/N=C/C1=CC1.C=O | 2.06 ± 0.02 | +0.71 ± 0.02
C#CCC(C=O)C(=C)C | C#C/C=C/C(=C)C.C=O | 3.34 ± 0.02 | +1.01 ± 0.02
C=C(N)OCO | C=O.CC(N)=O | 0.98 ± 0.02 | -0.36 ± 0.02
CCCC(N)C=O | C=O.CC/C=C\N | 3.09 ± 0.02 | +1.21 ± 0.02
C=C1NCOC(=S)C1F | C=O.N=C1CC(=S)C1F | 3.68 ± 0.03 | +1.76 ± 0.03
CC(C)CC(O)C=O | C=O.CC(C)CC=O | 4.59 ± 0.02 | +0.96 ± 0.01
O=CC(CCO)C1CC1 | C=O.CC(C=O)C1CC1 | 4.14 ± 0.02 | +0.83 ± 0.02
N#CCCC(C=O)C1CC1 | C=O.N#CC/C=C/C1CC1 | 3.39 ± 0.03 | +1.39 ± 0.03
N[C@H](CO)C[C@@H](F)CF | C=O.NCCC(F)CF | 4.32 ± 0.03 | +0.87 ± 0.03
CCC(S)(C=O)C=C(C)C | C=O.CCC(=S)C=C(C)C | 3.13 ± 0.03 | +1.01 ± 0.03